[1,3] hydrogen shift, calculated barrier and reaction energy (gas phase, no zero-point energy; closed-shell steps only; machine-learned potential, ±0.5 kcal/mol)

barrier, reaction energy in kcal/mol
CC1=C(O)C(=S)CCC1Br>>C[C@@H]1C(=O)C(=S)CC[C@H]1Br  78  +8
CC/C(N)=C(\C)Br>>C/C=C(\[NH3+])[C-](C)Br  78  +61
C[Si]1(CN)CCN1>>[CH2-][Si]1(CN)CC[NH2+]1  63  +40
C=C([SiH3])NO>>CC(=[SiH2])NO  68  +18
CC1=C(O)C(F)OCC1>>C[C@@H]1CCO[C@@H](F)C1=O  69  -6
C=CC(N)CBr>>C=CC([NH3+])[CH-]Br  69  +60
C=CC(=O)CC=S>>C=CC(=O)/C=C/S  53  -3
COC(N)CC(N)=O>>COC(N)/C=C(\N)O  65  +23
BPCNC(O)C=O>>[BH2-]=PC[NH2+]C(O)C=O  40  +15
CC(=O)C[C@@H]1C[C@H]1NC(C)=O>>CC(=O)C[C@@H]1C[C@H]1/N=C(\C)O  46  +12
C=C([SiH3])NO>>C/C([SiH3])=N/O  54  -14
CC(C)(C)O[N+](=O)/C=C/C(F)(F)F>>CC(C)(C)O[N+](O)=C=CC(F)(F)F  79  +25
CC(N)S(C)(=O)=O>>C=S(=O)(O)C(C)N  62  +46
C/C=N/N=C/Cl>>C=CN/N=C/Cl  69  +11
CC(=O)CC(N)S>>C/C(O)=C\C(N)S  69  +14